Computed reactions and their energies (gas phase, no zero-point energy; reactants and products apart; closed-shell steps only; from a machine-learned potential, ±2 kJ/mol)

reaction, reaction energy (kJ/mol)
CC#C/C=C/NN>>CC#CC/C=N/N,-25
CC#C/C=C/NN>>C=C=C=CCNN,73
CC#C/C=C/NN>>CC=C=CC1NN1,42
N#CON1CC1.N=C1C(=O)N1S>>N=C(ON1CC1)SN1C(=N)C1=O,-118
N[C@H]1O[C@H](N)O1>>NC=O.NC=O,-96
BrC1N=CON1.OCC1C=CC1>>OC[C@H]1C[C@H]([C@@H]2N=C(Br)NO2)C1,-104
CC1(N)ONCS1>>CC(N)=O.N=CS,-127
CC1(N)ONCS1>>CC(=N)ONCS,27
CC1(N)ONCS1>>CC(=N)SCNO,26
C=C1N(C)N1CO>>C=O.CC1=NN1C,71